Computed activation energies (gas phase, no zero-point energy; closed-shell steps only; from a machine-learned potential)

reaction, barrier (kJ/mol)
CSCC(F)(F)F >> CSC=C(F)F.F  308 ± 2
CSCC(F)(F)F >> CSC(F)(F)CF  355 ± 2
CSCC(F)(F)F >> C=[S+][CH2-].FC(F)F  402 ± 2
CSCC(F)(F)F >> C=C(F)F.CSF  443 ± 9
CSCC(F)(F)F >> F.FC1(F)CSC1  445 ± 9
CSCC(F)(F)F >> CSC(F)C(F)F  467 ± 2